Isomers, calculated energies in eV (gas phase, electronic energies; best shapes found; from a machine-learned potential, ±0.03 eV)

CC1=C(N)C(=S)C1F < C=C1C(N)=C(S)C1F < C/C(=C\F)C(N)=C=S < CC1C(=[NH2+])C([S-])=C1F < C[C@]12C(=N)[C@@]1(S)[C@@H]2F < CC1=C(N)C(S)=C1F
0.00, 0.40, 0.58, 0.74, 1.44, 1.87

---

CC[C@H]1CS[C@@H](C)C1=O < CC[C@]1(C)S[C@@H](C)C1=O ≈ CC[C@]1(C)S[C@H](C)C1=O < C=C(CC)C(=O)C(C)S < C=C(CC)[C@]1(O)S[C@H]1C < C=C(CC)/C(O)=C(/C)S < CCC1=C(C(C)S)OC1
0.00, 0.41, 0.41, 0.76, 1.16, 1.21, 1.90

---

COC1N=C1C=N < COC1=C(C=N)N1 < COC1C2=CNN21
0.00, 1.28, 2.78

---

CS(=O)(=O)NC(=S)NC=O < CS(=O)(=O)NC(=S)/N=C/O < CS(=O)(=O)N/C(S)=N\C=O < CS(=O)(=O)/N=C(/S)NC=O < CS(=O)(O)=NC(=S)NC=O < CS(=O)([O-])=NC(=S)/[NH+]=C\O
0.00, 0.50, 0.60, 0.72, 1.08, 1.17